Calculated reactions and barriers (gas phase, no zero-point energy; reactants and products apart; closed-shell steps only)

CCC(C(=O)O)=[C:3]=[CH:2]C[CH3:1] → CC/C(C(=O)O)=[CH:3]\[CH:2]1C[CH2:1]1 (rearrangement): broken C1–H4; formed C1–C2, C3–H4; reaction energy -22 ± 2 kJ/mol   activation energy 240 ± 9 kJ/mol

CC[CH:1]=C=[C:2](C(=O)O)[CH2:3][CH3:4] → CC[CH2:1]C#[C:2]C(=O)O.[CH2:3]=[CH2:4] (loss of ethylene): broken C2–C3, C4–H5; formed C1–H5; reaction energy 139 ± 2 kJ/mol   activation energy 265 ± 2 kJ/mol

CCC(C(=O)O)=[C:2]=C[CH2:1]C → CC/C(C(=O)O)=[CH:2]/C=[CH:1]/C ([1,3] hydrogen shift): broken C1–H3; formed C2–H3; reaction energy -58 ± 2 kJ/mol   activation energy 280 ± 2 kJ/mol

CCC=C=[C:1](CC)[C:2](=O)[OH:3] → CCC=C=[CH:1]CC.O=[C:2]=[O:3] (loss of carbon dioxide): broken C1–C2, O3–H4; formed C1–H4; reaction energy -7 ± 2 kJ/mol   activation energy 283 ± 2 kJ/mol

---

C=[C:1]=C[OH:2].[BrH:3] → C=[CH:1]C=[O:2].[BrH:3] (exchange): broken O2–H4, Br3–H5; formed C1–H5, H4–Br3; reaction energy -103 ± 2 kJ/mol   activation energy 27 ± 2 kJ/mol

O[CH:1]=C=[CH2:2].[BrH:3] → O[C:1]#C[CH3:2].[BrH:3] (exchange): broken C1–H4, Br3–H5; formed C2–H5, H4–Br3; reaction energy 20 ± 2 kJ/mol   activation energy 136 ± 1 kJ/mol

C=[C:2]=[CH:1]O.[BrH:3] → C=[C:2]([CH2:1]O)[Br:3] (addition): broken Br3–H4; formed C1–H4, C2–Br3; reaction energy -131 ± 2 kJ/mol   activation energy 156 ± 2 kJ/mol

OC=[C:1]=[CH2:2].[BrH:3] → O/C=[C:1](\[CH3:2])[Br:3] (addition): broken Br3–H4; formed C1–Br3, C2–H4; reaction energy -146 ± 2 kJ/mol   activation energy 158 ± 2 kJ/mol

---

O=C(Cl)C[CH:1]1N=N[CH2:2]1 → O=C(Cl)C/[CH:1]=N/N=[CH2:2] (ring opening): broken C1–C2; reaction energy -41 ± 2 kJ/mol   activation energy 145 ± 2 kJ/mol

O=C(Cl)C[CH:1]1[CH2:2][N:3]=[N:4]1 → O=C(Cl)C[CH:1]=[CH2:2].[N:3]#[N:4] (retro-[2+2] cycloaddition): broken C1–N4, C2–N3; reaction energy -238 ± 2 kJ/mol   activation energy 155 ± 9 kJ/mol

O=[C:1]([Cl:2])[CH2:3]C1CN=N1 → O=[C:1]=[CH:3]C1CN=N1.[ClH:2] (loss of hydrogen chloride): broken C1–Cl2, C3–H4; formed Cl2–H4; reaction energy 119 ± 2 kJ/mol   activation energy 210 ± 2 kJ/mol

Cl[C:2](CC1[CH2:3]N=[N:4]1)=[O:1] → Cl[C@:2]1([OH:1])C[C@H]2[CH:3]=N[N:4]21 (rearrangement): broken C3–H5; formed O1–H5, C2–N4; reaction energy 104 ± 2 kJ/mol   activation energy 257 ± 3 kJ/mol

ClC(=[O:1])[CH2:2]C1CN=N1 → Cl/C([OH:1])=[CH:2]\C1CN=N1 ([1,3] hydrogen shift): broken C2–H3; formed O1–H3; reaction energy 79 ± 2 kJ/mol   activation energy 319 ± 2 kJ/mol

Cl[C:2](CC1[CH2:3]N=[N:4]1)=[O:1] → Cl[C@@H:2]1C[C@H]2[CH:3]=N[N:4]2[O:1]1 (rearrangement): broken C3–H5; formed O1–N4, C2–H5; reaction energy 164 ± 2 kJ/mol   activation energy 347 ± 2 kJ/mol

---

Clc1ccc(CC(C[CH:2]=[CH2:3])[OH:1])cc1 → Clc1ccc(C[C@H]2C[C@@H:2]([CH3:3])[O:1]2)cc1 (rearrangement): broken O1–H4; formed O1–C2, C3–H4; reaction energy 24 ± 4 kJ/mol   activation energy 288 ± 4 kJ/mol

C=CCC(Cc1ccc(Cl)[cH:3][cH:2]1)[OH:1] → C=CC[C@@H]1CC2=CC=C(Cl)[CH2:3][C@H:2]2[O:1]1 (rearrangement): broken O1–H4; formed O1–C2, C3–H4; reaction energy 103 ± 4 kJ/mol   activation energy 357 ± 4 kJ/mol

C=C[CH2:3][CH:1](Cc1ccc(Cl)cc1)[OH:2] → C=C[CH3:3].Clc1ccc(C[CH:1]=[O:2])cc1 (loss of propene): broken C1–C3, O2–H4; formed C3–H4; reaction energy 68 ± 4 kJ/mol   activation energy 375 ± 4 kJ/mol

---

C[C@@H]1ON[C@@H]2C([NH2:4])=[CH:3][C@H]1[C:2]2=[CH2:1] → C[C@@H]1ON[C@@H]2C(=[NH:4])[C@@H:3]3[C@H]1[C@:2]23[CH3:1] (rearrangement): broken N4–H5; formed C1–H5, C2–C3; reaction energy 62 ± 3 kJ/mol   activation energy 287 ± 3 kJ/mol

---

C[CH:2](N=[CH2:1])/N=C\[C:3](C)=[CH2:4] → C[C:2]1=N[CH2:1][CH2:4][CH:3](C)C=N1 (rearrangement): broken C2–H5; formed C1–C4, C3–H5; reaction energy -118 ± 3 kJ/mol   activation energy 181 ± 3 kJ/mol

---

O[CH2:1][CH2:2][O:3]C(F)(F)F → FC(F)(F)[OH:3].O[CH:1]=[CH2:2] (fragmentation): broken C1–H4, C2–O3; formed O3–H4; reaction energy 49 ± 2 kJ/mol   activation energy 282 ± 2 kJ/mol

FC(F)(F)[O:3][CH2:1]C[OH:2] → C1[CH2:1][O:2]1.FC(F)(F)[OH:3] (fragmentation): broken C1–O3, O2–H4; formed C1–O2, O3–H4; reaction energy 120 ± 2 kJ/mol   activation energy 299 ± 2 kJ/mol

FC(F)(F)O[CH2:2][CH2:1][OH:3] → FC(F)(F)O[CH:2]=[CH2:1].[OH2:3] (loss of water): broken C1–O3, C2–H4; formed O3–H4; reaction energy 56 ± 2 kJ/mol   activation energy 308 ± 2 kJ/mol

OC[CH2:1][O:2][C:3](F)(F)[F:4] → F[C:3](F)=[O:2].OC[CH2:1][F:4] (fragmentation): broken C1–O2, C3–F4; formed C1–F4; reaction energy 51 ± 2 kJ/mol   activation energy 309 ± 2 kJ/mol

F[C:2](F)(OCC[OH:1])[F:3] → F[C:2]1(F)OCC[O:1]1.[FH:3] (loss of hydrogen fluoride): broken O1–H4, C2–F3; formed O1–C2, F3–H4; reaction energy 16 ± 2 kJ/mol   activation energy 319 ± 2 kJ/mol

FC(F)(F)OC[CH2:1][OH:2] → FC(F)(F)OC[CH:1]=[O:2].[H:3][H:4] (loss of hydrogen): broken C1–H3, O2–H4; formed H3–H4; reaction energy 122 ± 2 kJ/mol   activation energy 401 ± 2 kJ/mol

---

C[CH:1]=C=[CH2:2].c1c[cH:3][cH:4]o1 → C[C:1]#C[CH2:2][CH:3]1C=CO[CH2:4]1 (addition): broken C1–H5; formed C2–C3, H5–C4; reaction energy -34 ± 2 kJ/mol   activation energy 182 ± 2 kJ/mol